Calculated relative energies of isomers, kJ/mol (electronic energies, gas phase; best shapes found; ±2 kJ/mol)

BC(=C)C[SiH](O)CC < B[C@H]1CCC[SiH2][C@@H]1O < BC(=C)C(O)[SiH2]CC < CC[SiH2][C@H](O)[C@H]1BC1 < [BH3-][C@]1(C=[OH+])C[Si@@H]1CC
0, 147, 195, 258, 281

C=C(O)/C=C\C(N)=O < NC1C=CC(=O)CO1 < N=C1CC=C(O)CO1 < NC1=CC=C(O)CO1 < NC1C=CC(O)=CO1 < N=C=C/C=C(/O)CO
0, 53, 69, 76, 95, 168